c1ccc(Oc2ccco2)cc1 with 5 partners: lowest calculated barriers found (gas phase, no zero-point energy; relative to separate molecules; from a machine-learned potential, ±0.04 eV)

ozone: C1=C[C@@H]2OOO[C@]2(Oc2ccco2)C=C1, barrier 0.52 eV, ΔE -1.21 eV
methanethiol: CS[C@@H]1C=C[C@@H](Oc2ccccc2)O1, barrier 1.77 eV, ΔE -0.48 eV
hydrogen fluoride: FC1(Oc2ccccc2)CC=CO1, barrier 1.60 eV, ΔE -0.43 eV
silane: [SiH3][C@@H]1C=C[C@@H](Oc2ccccc2)O1, barrier 1.55 eV, ΔE -0.60 eV
furan: C1=C[C@@H]2[C@@H]3C=C[C@@H](C(Oc4ccco4)=C3)[C@@H]2O1, barrier 1.90 eV, ΔE 0.67 eV